Calculated reaction energies (gas phase, no zero-point energy; reactants and products apart; ±0.6 kcal/mol)

CC/C(C[CH:1]([OH:2])[OH:3])=C(/O)F → CC/C(C[CH:1]=[O:2])=C(/O)F.[OH2:3] (loss of water): broken C1–O3, O2–H4; formed O3–H4; ΔE = 12.8 kcal/mol

CC/C([CH2:1][CH:2](O)[OH:3])=[C:4](/O)F → CCC(=[CH2:1])[CH:4](O)F.O[CH:2]=[O:3] (loss of formic acid): broken C1–C2, O3–H5; formed C4–H5; ΔE = 4.2 kcal/mol

CC/C(CC(O)O)=[C:1](/[OH:2])[F:3] → CCC(CC(O)O)=[C:1]=[O:2].[FH:3] (loss of hydrogen fluoride): broken C1–F3, O2–H4; formed F3–H4; ΔE = 13.5 kcal/mol

CC/[C:1](CC(O)[OH:2])=[C:3](/O)F → CC[C@@H:1]1C[C@@H](O)[O:2][C@@:3]1(O)F (rearrangement): broken O2–H4; formed C1–H4, O2–C3; ΔE = -19.8 kcal/mol

CC/C(=C(/O)F)[CH2:1][CH:2](O)[OH:3] → CCC(=C(/O)F)/[CH:1]=[CH:2]/O.[OH2:3] (loss of water): broken C1–H4, C2–O3; formed O3–H4; ΔE = 19.6 kcal/mol

---

C[C@@H]1/C(=[N:3]\C)[C@@:2]1(Cl)[BH2:1] → CC1C([N:3](C)[BH2:1])=[C:2]1Cl ([1,3] shift of a group): broken B1–C2; formed B1–N3; ΔE = -14.9 kcal/mol

C/N=C1/[C@@:2](Cl)([BH2:1])[C@@H:3]1C → C/N=C(/[C:2](Cl)=[BH:1])[CH2:3]C (rearrangement): broken B1–H4, C2–C3; formed C3–H4; ΔE = 0.6 kcal/mol

C/N=C1/[C@@:2](Cl)([BH2:1])[C@@H:3]1C → C/N=C1[C:2](Cl)=[C:3]/1C.[BH3:1] (fragmentation): broken B1–C2, C3–H4; formed B1–H4; ΔE = 47.4 kcal/mol

B[C@:1]1(Cl)/C(=N/[CH3:2])[C@H:3]1C → B/[C:1](Cl)=C(/N=[CH2:2])[CH2:3]C (rearrangement): broken C1–C3, C2–H4; formed C3–H4; ΔE = -21.8 kcal/mol

---

C/C(=[CH:1]\O)[NH:2]N.C[C@@H](Br)[C@@H]1[NH:3][S:4]1 → C/C([C@H:1](O)[NH:3][C@@H]([C@@H](C)Br)[SH:4])=[N:2]\N (two become one): broken N2–H5, N3–S4; formed C1–N3, H5–S4; ΔE = -44.7 kcal/mol

---

NCC1=N[CH2:1][CH:2]1O → NC/C(N=[CH2:1])=[CH:2]\O (ring opening): broken C1–C2; ΔE = -3.4 kcal/mol

NCC1=N[CH2:1][CH:2]1O → NC/C(N=[CH2:1])=[CH:2]/O (ring opening): broken C1–C2; ΔE = -9.1 kcal/mol

N[CH2:1]C1=[N:2]CC1O → N/[CH:1]=C1\C(O)C[NH:2]1 ([1,3] hydrogen shift): broken C1–H3; formed N2–H3; ΔE = 2.8 kcal/mol

NCC1=N[CH2:1][CH:2]1[OH:3] → NC/C(=N/[CH3:1])[CH:2]=[O:3] (rearrangement): broken C1–C2, O3–H4; formed C1–H4; ΔE = -8.7 kcal/mol

NC[C:1]1=NC[CH:2]1[OH:3] → NC/[CH:1]=N/C[CH:2]=[O:3] (rearrangement): broken C1–C2, O3–H4; formed C1–H4; ΔE = -11.1 kcal/mol